Calculated reaction path (gas phase, electronic energies; ±0.6 kcal/mol)

N#CC1=CC[C@@]12OC[C@@H]2Br → C=C/C(C#N)=C1/OCC1Br (ring opening)

16
reactant, positions in Å
N 1.93 -2.84 -1.04
C 1.65 -1.74 -0.82
C 1.24 -0.41 -0.52
C 1.87 0.77 -0.37
C 0.60 1.54 -0.05
C -0.11 0.16 -0.16
O -1.18 0.02 -1.10
C -2.12 -0.35 -0.06
C -0.98 -0.47 0.95
Br -1.16 0.48 2.61
H 2.91 1.06 -0.44
H 0.56 2.02 0.93
H 0.27 2.22 -0.83
H -2.64 -1.28 -0.30
H -2.82 0.45 0.15
H -0.69 -1.48 1.20

16
transition state, 29.9 kcal/mol above the reactant
N 1.97 -2.31 -2.09
C 1.60 -1.42 -1.45
C 1.14 -0.34 -0.64
C 1.81 0.71 -0.06
C 0.85 1.73 0.13
C -0.22 -0.10 -0.26
O -1.29 -0.39 -1.08
C -2.18 -0.55 0.06
C -0.99 -0.47 1.00
Br -1.14 0.71 2.51
H 2.84 0.72 0.28
H 0.91 2.43 0.95
H 0.30 2.07 -0.74
H -2.71 -1.50 0.02
H -2.87 0.29 0.13
H -0.67 -1.43 1.40

16
product, -7.0 kcal/mol relative to the reactant
N 1.61 -0.84 -3.13
C 1.25 -0.50 -2.08
C 0.84 -0.06 -0.78
C 1.88 0.50 0.09
C 1.70 1.19 1.22
C -0.44 -0.27 -0.45
O -1.40 -0.87 -1.22
C -2.32 -0.92 -0.09
C -1.32 -0.12 0.75
Br -1.93 1.68 1.14
H 2.89 0.29 -0.24
H 2.56 1.52 1.78
H 0.73 1.47 1.59
H -2.48 -1.94 0.23
H -3.26 -0.42 -0.33
H -0.97 -0.55 1.69

Changing bonds at start, saddle and product (Å; atoms numbered as listed): C5–C6 1.56, 2.15, 3.08


C[C@]12C[C@H]1[C@@]2(N)F → C[C@@]12C[C@@H]1C2=N.F (loss of hydrogen fluoride)

15
reactant, positions in Å
C -0.78 -0.88 1.32
C -0.42 0.13 0.29
C -1.28 0.84 -0.71
C -0.15 -0.01 -1.20
C 0.89 0.48 -0.29
N 2.00 -0.35 -0.01
F 1.24 1.83 -0.37
H -1.68 -1.41 1.03
H 0.03 -1.60 1.43
H -0.96 -0.41 2.29
H -2.27 0.42 -0.83
H -1.22 1.91 -0.82
H -0.16 -0.90 -1.80
H 2.45 -0.05 0.84
H 2.68 -0.29 -0.76

15
transition state, 39.1 kcal/mol above the reactant
C -0.85 -0.95 1.33
C -0.42 -0.04 0.25
C -1.20 0.73 -0.74
C -0.12 -0.12 -1.38
C 0.84 0.07 -0.37
N 2.10 -0.20 -0.04
F 1.40 2.00 0.56
H -1.81 -1.41 1.09
H -0.11 -1.72 1.52
H -0.98 -0.36 2.24
H -2.23 0.41 -0.89
H -1.03 1.79 -0.76
H -0.20 -0.86 -2.15
H 2.27 0.66 0.57
H 2.72 -0.24 -0.83

15
product, 4.7 kcal/mol relative to the reactant
C -0.87 -0.66 1.23
C -0.47 0.14 0.04
C -1.32 0.68 -1.06
C -0.23 -0.24 -1.50
C 0.81 0.21 -0.61
N 2.05 0.25 -0.32
F 2.27 0.57 2.25
H -1.80 -1.19 1.05
H -0.09 -1.36 1.50
H -1.01 0.01 2.08
H -2.33 0.28 -1.10
H -1.25 1.73 -1.32
H -0.33 -1.19 -2.01
H 2.31 0.48 1.30
H 2.63 0.02 -1.12

Bond lengths, start to saddle to product (Å; atoms in order): C5–F7 1.40, 2.21, 3.23; N6–H14 1.01, 1.06, 1.66; F7–H14 2.54, 1.60, 0.95